Calculated relative energies of isomers, kJ/mol (gas phase, no zero-point energy; best shapes found; from a machine-learned potential, ±2 kJ/mol)

isomer,energy
C=C=NC(C)(N)C(=O)O,0
C/C(N)=C(\O)OCC#N,44
C=C=NC1(C)NC1(O)O,141

isomer,energy
CCB(Cl)C1CN1O,0
CB(CCl)C/C=N/O,18
CB(CCl)C1CN1O,109

isomer,energy
C[C@H]1C[C@@H](C)C(=O)S1,0
C/C=C/C(C)C(=O)S,92
C/C=C/C(C)C(O)=S,102
C=C[C@H]1[C@H](C)[C@]1(O)S,203

isomer,energy
CC1NCC(F)=CO1,0
C/C=N/CC(F)C=O,6
C/C=N\CC(F)C=O,21
C/C=N/C/C(F)=C\O,33
C=CO/C=C(/F)CN,90

isomer,energy
C[C@H]1CC[C@@]1(C)C=O,0
C=CCC/C(C)=C\O,27
C=CC(C)/C(C)=C\O,28

isomer,energy
C=NC1=CC(N)PC1,0
C/N=C1/CP2[C@H](N)[C@@H]12,32
N[C@H]1PCC2=NC[C@H]21,49
C=N[C@H]1CP[C@@H]2N[C@@H]21,53
C=N/C(=C/C=N)CP,58
C=NC(=C)/C=C(/N)P,68

isomer,energy
CC(C)(CC=N)C(=N)Cl,0
CC1(C)[C@H](Cl)N[C@H]1C=N,51
CC1(C)C=CNNC1Cl,68

isomer,energy
CC[C@H]1[C@H]2S[SiH2]O[C@@]12F,0
CC/C(C=S)=C(/F)O[SiH3],90
CC[C@H]1C(=S)[C@@]1(F)O[SiH3],211

isomer,energy
CC1=CSS[SiH]1N(C)C,0
CN1CC/C(=C\S)[SiH]1S,22
C=C1CSS[SiH]1N(C)C,28
CN(C)[SiH](S)C1=CSC1,92
C=C(C=S)[SiH](S)N(C)C,98

isomer,energy
FC1(F)PNC(Cl)S1,0
FC(F)(S)P/N=C\Cl,50
FC(F)(S)P/N=C/Cl,62
FC(F)=PNC(S)Cl,85